Lowest calculated barriers found (gas phase, electronic energies; products apart)

CC1(S)CCS1
  CC(=S)CCS   barrier 39.5 ± 0.4 kcal/mol, energy change -0.8 ± 0.4 kcal/mol
  C=C(S)CCS   barrier 47.8 ± 2.1 kcal/mol, energy change 2.9 ± 0.4 kcal/mol
  C[C-]1CC[S+]1S   barrier 59.0 ± 2.0 kcal/mol, energy change 39.1 ± 0.4 kcal/mol  ([1,2] shift of a group)
  CC1=CCS1.S   barrier 59.7 ± 0.4 kcal/mol, energy change 20.8 ± 0.4 kcal/mol  (loss of hydrogen sulfide)
  C=C.CC(=S)S   barrier 69.7 ± 0.4 kcal/mol, energy change 20.3 ± 0.5 kcal/mol  (retro-[2+2] cycloaddition)
  CCSC(C)=S   barrier 73.5 ± 0.4 kcal/mol, energy change -8.8 ± 0.4 kcal/mol